Calculated start, saddle point and product (gas phase, electronic energies; from a machine-learned potential, ±0.5 kcal/mol)

CC(C)(F)C(N)(Br)CC=S → CC(C)(F)C(=[NH2+])CC=S.[Br-] (dissociation)

Start (Å)
C -0.54 -1.37 1.60
C -0.82 -0.82 0.22
C -1.98 0.17 0.26
F -1.24 -1.89 -0.58
C 0.39 -0.20 -0.52
N 0.03 0.03 -1.87
Br 1.94 -1.51 -0.40
C 0.88 1.08 0.15
C 2.14 1.65 -0.42
S 3.26 2.43 0.43
H -1.47 -1.75 2.01
H 0.19 -2.17 1.55
H -0.17 -0.59 2.26
H -2.17 0.59 -0.72
H -2.87 -0.37 0.59
H -1.79 0.97 0.97
H 0.81 0.36 -2.42
H -0.33 -0.82 -2.28
H 1.03 0.93 1.22
H 0.09 1.83 0.02
H 2.27 1.56 -1.50

Saddle point (Å), 18 kcal/mol above the start
C -0.62 -1.43 1.32
C -1.09 -0.62 0.13
C -2.14 0.42 0.48
F -1.67 -1.50 -0.79
C 0.10 -0.00 -0.58
N 0.38 -0.44 -1.75
Br 2.79 -1.41 -0.17
C 0.79 1.14 0.06
C 2.15 1.56 -0.45
S 3.08 2.59 0.37
H -1.48 -1.96 1.72
H 0.16 -2.12 1.02
H -0.22 -0.78 2.09
H -2.47 0.95 -0.41
H -2.99 -0.09 0.92
H -1.75 1.13 1.20
H 1.31 -0.28 -2.12
H -0.13 -1.24 -2.10
H 0.86 0.97 1.13
H 0.11 2.00 -0.06
H 2.45 1.22 -1.44

Product (Å), 4 kcal/mol from the start
C -0.43 -1.02 1.69
C -0.97 -0.73 0.31
C -2.23 0.12 0.31
F -1.30 -1.95 -0.29
C 0.08 -0.10 -0.57
N 0.45 -0.68 -1.64
Br 2.30 1.04 -3.26
C 0.71 1.20 -0.17
C 2.11 0.96 0.34
S 2.58 1.23 1.86
H -1.22 -1.49 2.28
H 0.42 -1.69 1.63
H -0.12 -0.10 2.19
H -2.59 0.28 -0.70
H -3.00 -0.41 0.88
H -2.05 1.08 0.79
H 1.16 -0.18 -2.32
H 0.02 -1.57 -1.87
H 0.12 1.69 0.60
H 0.80 1.82 -1.07
H 2.81 0.62 -0.42

Bond lengths, start to saddle to product (Å; atoms in order): C5–Br7 2.04, 3.06, 3.66


CCC(=O)CCCO → C=O.CCC(=O)CC (loss of formaldehyde)

Start (Å)
C -1.28 3.19 -0.14
C -0.32 2.10 -0.59
C -0.47 0.81 0.17
O -1.27 0.68 1.07
C 0.44 -0.33 -0.25
C 0.29 -1.58 0.59
C 1.16 -2.71 0.07
O 1.08 -3.87 0.87
H -2.31 2.86 -0.25
H -1.14 4.09 -0.73
H -1.12 3.43 0.91
H -0.45 1.87 -1.65
H 0.72 2.43 -0.49
H 0.24 -0.53 -1.31
H 1.47 0.04 -0.22
H -0.76 -1.89 0.59
H 0.55 -1.37 1.63
H 0.91 -2.93 -0.97
H 2.21 -2.42 0.09
H 0.16 -4.14 0.92

Saddle point (Å), 93 kcal/mol above the start
C -1.53 3.01 -0.23
C -0.52 1.95 -0.63
C -0.61 0.70 0.20
O -1.35 0.60 1.16
C 0.27 -0.46 -0.23
C 0.37 -1.54 0.80
C 1.69 -2.74 0.08
O 1.30 -3.99 0.34
H -2.55 2.64 -0.35
H -1.42 3.90 -0.84
H -1.41 3.29 0.81
H -0.63 1.67 -1.68
H 0.50 2.33 -0.53
H -0.14 -0.84 -1.17
H 1.26 -0.06 -0.48
H -0.63 -1.95 1.03
H 0.81 -1.23 1.74
H 1.65 -2.39 -0.96
H 2.53 -2.32 0.63
H 0.53 -2.88 0.63

Product (Å), 17 kcal/mol from the start
C -1.61 2.91 0.04
C -0.67 1.76 -0.32
C -0.79 0.58 0.61
O -1.49 0.60 1.60
C 0.03 -0.64 0.24
C -0.01 -1.75 1.27
C 2.50 -2.35 -1.46
O 2.10 -3.47 -1.28
H -2.64 2.59 -0.02
H -1.46 3.74 -0.65
H -1.42 3.25 1.05
H -0.84 1.41 -1.34
H 0.37 2.09 -0.29
H -0.34 -0.99 -0.73
H 1.06 -0.30 0.06
H -1.03 -2.08 1.44
H 0.38 -1.40 2.23
H 2.31 -1.82 -2.41
H 3.08 -1.81 -0.70
H 0.59 -2.60 0.94

Bond lengths, start to saddle to product (Å; atoms in order): C6–C7 1.52, 1.92, 3.76; O8–H20 0.96, 1.38, 2.83; C6–H20 2.58, 1.35, 1.09